Calculated start, saddle point and product (electronic energies, gas phase; ±0.03 eV)

CC(=C=O)/C(Br)=C\S → CC1=C(Br)C(S)C1=O (ring closure (ring of 4))

Start (Å)
C 1.658 -1.005 0.509
C 0.681 -0.164 -0.273
C 1.107 0.801 -1.072
O 1.481 1.651 -1.767
C -0.761 -0.384 -0.221
Br -1.337 -2.177 -0.521
C -1.701 0.545 -0.008
S -1.292 2.222 0.307
H 1.564 -2.052 0.223
H 1.461 -0.920 1.576
H 2.680 -0.687 0.320
H -2.748 0.290 -0.052
H -2.514 2.571 0.718

Saddle point (Å), 1.11 eV above the start
C 1.743 -1.003 0.506
C 0.630 -0.255 -0.140
C 0.671 0.898 -0.916
O 1.165 1.640 -1.669
C -0.744 -0.435 -0.159
Br -1.548 -2.137 -0.039
C -1.446 0.745 -0.484
S -1.391 2.192 0.535
H 1.542 -2.071 0.428
H 1.833 -0.752 1.562
H 2.690 -0.789 0.015
H -2.326 0.664 -1.113
H -2.536 1.997 1.211

Product (Å), -0.13 eV from the start
C 1.835 -1.135 0.209
C 0.639 -0.306 -0.054
C 0.433 1.077 -0.558
O 1.137 1.988 -0.888
C -0.697 -0.455 0.069
Br -1.748 -1.848 0.682
C -1.116 0.904 -0.450
S -1.886 2.053 0.705
H 1.550 -2.090 0.647
H 2.509 -0.619 0.889
H 2.382 -1.321 -0.715
H -1.636 0.901 -1.406
H -3.121 1.545 0.607

Changing bonds at start, saddle and product (Å; atoms numbered as listed): C3–C7 3.01, 2.17, 1.56


CCSCCCCN → C=CCCN.CCS

Start (Å)
C -0.049 -0.533 -3.596
C -0.529 -1.678 -2.721
S -0.928 -1.193 -1.026
C 0.740 -0.949 -0.368
C 0.673 -0.576 1.107
C 0.077 0.802 1.355
C 0.020 1.149 2.831
N -0.489 2.508 3.010
H 0.164 -0.886 -4.605
H -0.806 0.247 -3.653
H 0.863 -0.088 -3.200
H 0.204 -2.484 -2.682
H -1.453 -2.099 -3.115
H 1.294 -1.879 -0.503
H 1.246 -0.161 -0.928
H 0.096 -1.335 1.641
H 1.687 -0.606 1.513
H -0.931 0.849 0.935
H 0.667 1.561 0.837
H 1.025 1.111 3.254
H -0.576 0.388 3.352
H -0.549 2.740 3.991
H -1.430 2.574 2.641

Saddle point (Å), 3.01 eV above the start
C -0.599 -0.572 -4.080
C -0.229 -1.745 -3.190
S 0.287 -1.277 -1.512
C 1.615 -0.670 0.659
C 0.293 -0.593 1.130
C -0.266 0.762 1.514
C 0.224 1.199 2.887
N -0.357 2.491 3.242
H -0.888 -0.914 -5.075
H -1.432 -0.016 -3.654
H 0.241 0.112 -4.181
H 0.605 -2.312 -3.609
H -1.058 -2.448 -3.088
H 2.173 -1.594 0.682
H 2.118 0.210 0.283
H -0.329 -0.910 0.056
H -0.017 -1.424 1.762
H -1.358 0.724 1.518
H 0.023 1.505 0.770
H 1.309 1.313 2.855
H 0.007 0.404 3.612
H 0.010 2.811 4.129
H -1.358 2.402 3.359

Product (Å), +0.90 eV from the start
C -0.550 -1.085 -4.478
C -0.061 -2.325 -3.753
S 0.820 -1.961 -2.211
C 1.462 -0.370 0.817
C 0.480 -0.189 1.700
C -0.152 1.132 2.003
C 0.102 1.566 3.441
N -0.557 2.842 3.704
H -1.052 -1.358 -5.407
H -1.257 -0.532 -3.861
H 0.280 -0.422 -4.711
H 0.667 -2.865 -4.359
H -0.879 -3.010 -3.543
H 1.897 -1.344 0.647
H 1.855 0.456 0.238
H -0.193 -1.355 -1.583
H 0.113 -1.043 2.260
H -1.234 1.067 1.849
H 0.225 1.900 1.327
H 1.174 1.701 3.584
H -0.213 0.762 4.118
H -0.353 3.159 4.642
H -1.561 2.732 3.648

Changing bonds at start, saddle and product (Å; atoms numbered as listed): S3–C4 1.81, 2.62, 3.48; C5–H16 1.09, 1.28, 3.55; S3–H16 2.86, 1.72, 1.34


O=C(F)C1=C(O)CON1 → O=C1CON/C1=C(/O)F ([1,5] hydrogen shift)

Start (Å)
O -2.294 1.109 0.611
C -1.902 0.069 0.163
F -2.760 -0.901 -0.172
C -0.527 -0.273 -0.054
C 0.469 0.601 0.179
O 0.403 1.845 0.632
C 1.746 -0.026 -0.274
O 1.398 -1.401 -0.380
N -0.031 -1.454 -0.692
H -0.536 2.039 0.796
H 2.053 0.387 -1.242
H 2.562 0.066 0.439
H -0.325 -2.282 -0.181

Saddle point (Å), 0.49 eV above the start
O -2.041 1.251 0.642
C -1.798 0.103 0.166
F -2.832 -0.668 -0.087
C -0.513 -0.324 -0.070
C 0.486 0.618 0.177
O 0.288 1.778 0.630
C 1.773 -0.012 -0.269
O 1.451 -1.392 -0.351
N 0.028 -1.479 -0.717
H -0.989 1.723 0.729
H 2.062 0.398 -1.244
H 2.586 0.108 0.443
H -0.247 -2.325 -0.226

Product (Å), +0.37 eV from the start
O -2.130 1.227 0.699
C -1.767 0.076 0.187
F -2.781 -0.728 -0.036
C -0.496 -0.266 -0.087
C 0.562 0.673 0.163
O 0.447 1.804 0.624
C 1.816 -0.044 -0.288
O 1.438 -1.410 -0.292
N 0.039 -1.417 -0.742
H -1.297 1.754 0.807
H 2.088 0.303 -1.290
H 2.647 0.081 0.399
H -0.310 -2.273 -0.324

Bond lengths, start to saddle to product (Å; atoms in order): O6–H10 0.97, 1.28, 1.75; O1–H10 2.00, 1.16, 0.99